Ring opening: 7 computed examples (gas phase, no zero-point energy; closed-shell steps only; machine-learned potential)

(barrier, reaction energy; kJ/mol)
- O=C[NH+]1O[BH-]1CCl → O=CNOBCCl: 37 ± 2, -33 ± 2
- N=C=C1NN1 → N=C([NH-])C#[NH+]: 80 ± 2, -103 ± 2
- BOC(=C=N)C1C=CC1 → BOC(=C=N)/C=C/C=C: 120 ± 3, -63 ± 3
- NC1COC(Br)=C1CO → C=[O+][C-](Br)/C(=C\N)CO: 285 ± 3, 239 ± 3
- CC1=C(S)CC1(C)N=O → C=C(S)/C(C)=C(/C)N=O: 108 ± 3, -15 ± 3
- ClC1=C(Cl)NCC1 → C=[NH+][C-](Cl)C(=C)Cl: 301 ± 9, 147 ± 2
- SCC1=CNCC1 → C=[NH+][CH-]C(=C)CS: 299 ± 9, 163 ± 2